Computed reactions, easiest found (gas phase, no zero-point energy; reactants and products apart; closed-shell steps only; ±0.6 kcal/mol)

C[C@@H](N)[C@H](N)CO

| product | barrier (kcal/mol) | reaction energy (kcal/mol) |
|---|---|---|
| C=C(N)C(C)N.O | 79 | 8 |
| C/C(N)=C\CO.N | 84 | 15 |
| CC(=N)C(C)N.O | 89 | 7 |
| C=O.CC(N)CN | 102 | 24 |
| CC=N.NCCO | 102 | 22 |
| CCN.N=CCO | 109 | 23 |


CCC/C(CC)=C(/N)NC

| product | barrier (kcal/mol) | reaction energy (kcal/mol) |
|---|---|---|
| CCC/C(CC)=C(/[NH3+])[N-]C | 53 | 46 |
| CCCC(CC)C(=N)NC | 56 | -12 |
| CCCC(CC)/C(N)=N/C | 58 | -10 |
| C=C(CC)/C(N)=N/C.CC | 66 | 9 |


C#C/N=C(\C)S.CC#CC#N

| product | barrier (kcal/mol) | reaction energy (kcal/mol) |
|---|---|---|
| CC#CC1=NC=C=NC1(C)S | 32 | 5 |
| CC#CC1=NC(C)(S)N=C=C1 | 33 | 1 |
| C#CNC(C)(S)C(=C=C)C#N | 36 | -9 |
| C#CN(C(=C)S)/C(C)=C/C#N | 41 | -23 |


CCC(O)/C=C(/C)F

| product | barrier (kcal/mol) | reaction energy (kcal/mol) |
|---|---|---|
| C=C.CC(F)/C=C/O | 64 | 27 |
| C=C.CC(F)/C=C\O | 69 | 26 |
| C=C(C)F.CCC=O | 85 | 14 |
| C/C(F)=C/C=O.CC | 94 | 11 |